Loss of hydrogen sulfide, calculated (gas phase, electronic energies; products apart; closed-shell steps only)

reaction energy, barrier in kcal/mol
CCC(C)(N)NPS | CCC(C)(N)N=P.S | 40 ± 1 | 57 ± 1
C[C@@H](S)[C@@H](Cl)COC(N)N | C=CC(Cl)COC(N)N.S | 23 ± 1 | 72 ± 1
OC(S)(C[SiH3])OCF | O=C(C[SiH3])OCF.S | -5 ± 1 | 34 ± 1
CC1(S)CCN=C1N | C=C1CCN=C1N.S | 21 ± 1 | 65 ± 2
CCC1(S)COCO1 | CCC1=COCO1.S | 21 ± 1 | 57 ± 1
C[C@@]1(O)CC[C@@H]1CS | C=C1CCC1(C)O.S | 22 ± 1 | 76 ± 1
CSCC(O)S | CSCC=O.S | 12 ± 1 | 51 ± 1
CCCON/C(S)=N/CO | CCCON=C=NCO.S | 26 ± 1 | 55 ± 1
CSC(S)(NN)C(C)=O | CS/C(=N/N)C(C)=O.S | 5 ± 1 | 43 ± 1
CSCC(O)S | CS/C=C\O.S | 16 ± 1 | 57 ± 1
CSC#CC(=O)C(S)PCO | CSC#CC(=O)/C=P\CO.S | 18 ± 1 | 62 ± 2
CC1(S)CCN=C1N | CC1=C(N)N=CC1.S | 24 ± 1 | 55 ± 1